Addition: 12 computed examples (electronic energies, gas phase; relative to separate molecules; closed-shell steps only)

(reaction energy, barrier; kJ/mol)
C=C(C)C(N)=S.O=C1C=C(Cl)C1 | C=C(C)C(=S)NC1(Cl)C=C(O)C1 | -35 ± 4 | 275 ± 4
CNN(C)C#N.O=COC(=O)F | CN(C#N)N(C)C(O)OC(=O)F | -65 ± 4 | 116 ± 4
C[SiH]1CNC1.OC1=NN=CC1 | O[C@@H]1C[C@@H](C[SiH]2CNC2)N=N1 | -28 ± 3 | 272 ± 3
C#CCC(C)S.Cl/C(Br)=C1\CP1 | C[C@@H](S)C/C=C/[C@@](Cl)(Br)C1=PC1 | -153 ± 4 | 114 ± 4
C=C/N=C(/C)S.FC1=CCC1Cl | C=CN(C(C)=S)[C@@H]1C[C@@H](Cl)[C@H]1F | -109 ± 4 | 152 ± 4
CC(=N)NC=O.CC(C)=NSN | CC(=N)NC(O)NSN=C(C)C | -26 ± 4 | 179 ± 4
CC(C#N)N=S.OC1(Br)CC1 | CC(C#N)NSOC1(Br)CC1 | -118 ± 9 | 120 ± 9
CCPC(=O)Br.CS/C(Cl)=C\O | CCPC(O)(Br)O/C=C(/Cl)SC | 23 ± 4 | 181 ± 4
C=C(C)C(N)=S.O=C1C=C(Cl)C1 | C[C@@H](C[C@H]1C(=O)C=C1Cl)C(N)=S | -119 ± 4 | 128 ± 4
C=C=C(Br)CN.CCc1cnoc1 | C=C[C@@](Br)(CN)[C@H]1ON=C/C1=C/C | -89 ± 4 | 162 ± 4
C/C=C(\Cl)NN.O=C1ONCS1 | C[C@@H](/C(Cl)=N\N)[C@@]1(O)ONCS1 | -38 ± 4 | 160 ± 4
CN1[C]C=CC1.NC1=C(Cl)OC1 | CN1CC=C[C@@H]1[C@@]1(Cl)OCC1=N | -243 ± 4 | 38 ± 4